Lowest calculated barriers found (gas phase, electronic energies; reactants and products apart)

reaction, barrier, reaction energy (kJ/mol)
FC1(F)C=CC1.NC#CNCS -> N=C=C(NCS)C1CCC1(F)F | 88 ± 4 | -176 ± 4
FC1(F)C=CC1.NC#CNCS -> N=C=C(NCS)C1CC(F)(F)C1 | 97 ± 4 | -181 ± 4
CC(C)(OC#N)C1=C(O)C1 -> CC(C)=C1CC1=O.N=C=O | 38 ± 3 | -66 ± 3
CC(C)(OC#N)C1=C(O)C1 -> CC(C)=C1CC1(O)N=C=O | 65 ± 3 | -132 ± 3
CC(C)(OC#N)C1=C(O)C1 -> C=C(C)C1=C(O)C1.N=C=O | 124 ± 3 | -14 ± 3
CC(C)(OC#N)C1=C(O)C1 -> CC(=C=O)C(C)(C)OC#N | 259 ± 3 | -154 ± 3
C=C1S[C@H](O)[C@@H]1C=O -> C=C(S)C(C=O)C=O | 163 ± 2 | -14 ± 2
C=C1S[C@H](O)[C@@H]1C=O -> CC(=S)C(C=O)C=O | 170 ± 2 | -33 ± 2
C[C@H]1CN1[C@@](C)(F)Cl -> C=C(Cl)N1CC1C.F | 193 ± 2 | +89 ± 2
C[C@H]1CN1[C@@](C)(F)Cl -> C/C(F)=N/CC(C)Cl | 224 ± 2 | -82 ± 2
C[C@H]1CN1[C@@](C)(F)Cl -> C/C(F)=N/C(C)CCl | 235 ± 2 | -81 ± 2
C[C@H]1CN1[C@@](C)(F)Cl -> C=CCNC(C)(F)Cl | 273 ± 2 | -34 ± 2
C[C@H]1CN1[C@@](C)(F)Cl -> C=C(F)Cl.CC1CN1 | 321 ± 2 | +139 ± 2
CC=C=C(C)OC=N -> C/C=C(\C=N)C(C)=O | 227 ± 3 | -119 ± 2
CC=C=C(C)OC=N -> C#N.CC=C=C(C)O | 263 ± 2 | +33 ± 2
CC=C=C(C)OC=N -> CCc1ncoc1C | 266 ± 2 | -196 ± 2
CC=C=C(C)OC=N -> C=CC1=C(C)OCN1 | 293 ± 2 | -83 ± 2
N=C1CN(F)C1=C=O -> N=C1CN=C1C(=O)F | 92 ± 2 | -257 ± 2
N=C1CN(F)C1=C=O -> N=C1C=[N+](F)/C1=C/[O-] | 320 ± 2 | +152 ± 2
N=C1CN(F)C1=C=O -> N=C1C=NC1C(=O)F | 347 ± 3 | -260 ± 3
N=C1CN(F)C1=C=O -> CN(F)C(=C=O)C#N | 357 ± 2 | -83 ± 2
N=C1CN(F)C1=C=O -> N=C1[C@H]2N(F)[C@]12C=O | 436 ± 9 | +108 ± 2